Calculated reaction energies (electronic energies, gas phase; reactants and products apart; closed-shell steps only)

reactant: C=C(O)C(C)C(=C)NO
product: C=C(O)C(C)/C(C)=[NH+]/[O-]
reaction energy: -2.8 ± 0.6 kcal/mol

reactant: C=C(O)C(C)C(=C)NO
product: C[C@@H]1C(=O)C[C@]1(C)NO
reaction energy: -7.6 ± 0.6 kcal/mol

reactant: C=C(O)C(C)C(=C)NO
product: C=C(NO)C(C)C(C)=O
reaction energy: -11.4 ± 0.6 kcal/mol

reactant: C=C(O)C(C)C(=C)NO
product: C=C1[C@@H](C)[C@H](O)CN1O
reaction energy: -7.8 ± 0.6 kcal/mol


reactant: CONC#CN.O/N=C1\CC1S
product: CONC(=C=[NH2+])[C@@]1([N-]O)C[C@@H]1S
reaction energy: 5.6 ± 2.2 kcal/mol


reactant: C=C(/C=C\N)NC
product: CN/C(C)=C/C=N
reaction energy: -2.3 ± 0.5 kcal/mol


reactant: CC1(C)CNC1=C=S
product: C=C(C)CNC#CS
reaction energy: 9.1 ± 0.6 kcal/mol

reactant: CC1(C)CNC1=C=S
product: CC1(C)CN=C1C=S
reaction energy: -12.9 ± 0.6 kcal/mol

reactant: CC1(C)CNC1=C=S
product: CC1(C)C=[NH+]/C1=C\[S-]
reaction energy: 8.2 ± 0.6 kcal/mol


reactant: CC1COC=C(O)O1
product: C=CC.O=CC(=O)O
reaction energy: -2.1 ± 0.4 kcal/mol

reactant: CC1COC=C(O)O1
product: CC(O)COC=C=O
reaction energy: 18.4 ± 0.3 kcal/mol

reactant: CC1COC=C(O)O1
product: CC1COCC(=O)O1
reaction energy: -19.9 ± 0.3 kcal/mol


reactant: CC#C/C=C\N.CNCSO
product: CNCS(=O)C(C)=C=CCN
reaction energy: -7.6 ± 0.8 kcal/mol

reactant: CC#C/C=C\N.CNCSO
product: CC(=C=CCN)N(C)CSO
reaction energy: -11.0 ± 0.8 kcal/mol


reactant: CCC=C=N.ClC1CCNO1
product: CC[C@@H](C=N)N1CC[C@H](Cl)O1
reaction energy: -25.6 ± 0.8 kcal/mol

reactant: CCC=C=N.ClC1CCNO1
product: CC/C=C/N[C@@H]1CNO[C@H]1Cl
reaction energy: -23.9 ± 0.8 kcal/mol


reactant: C=C1S[C@@H](OC)O[C@@H]1C
product: C=CC(=C)SC(O)OC
reaction energy: 14.1 ± 0.7 kcal/mol

reactant: C=C1S[C@@H](OC)O[C@@H]1C
product: C=C(SC=O)C(C)OC
reaction energy: 4.2 ± 0.7 kcal/mol

reactant: C=C1S[C@@H](OC)O[C@@H]1C
product: CCC(=S)C(C)OC=O
reaction energy: -17.7 ± 0.7 kcal/mol

reactant: C=C1S[C@@H](OC)O[C@@H]1C
product: C[C@H]1O[C@@H]2OC[C@@]1(C)S2
reaction energy: -14.5 ± 0.6 kcal/mol

reactant: C=C1S[C@@H](OC)O[C@@H]1C
product: C.C=C1SC(=O)OC1C
reaction energy: -18.4 ± 0.6 kcal/mol


reactant: CC(N)SC(C)(C)S
product: CC(C)=S.CC(N)S
reaction energy: 18.0 ± 0.6 kcal/mol

reactant: CC(N)SC(C)(C)S
product: CC(C)(S)S.CC=N
reaction energy: 19.5 ± 0.6 kcal/mol

reactant: CC(N)SC(C)(C)S
product: C=C(C)SC(C)N.S
reaction energy: 20.6 ± 0.6 kcal/mol

reactant: CC(N)SC(C)(C)S
product: C=CSC(C)(C)S.N
reaction energy: 17.5 ± 0.6 kcal/mol


reactant: C#CC(C)(O)CN
product: C=C=C(C)O.C=N
reaction energy: 23.9 ± 0.5 kcal/mol

reactant: C#CC(C)(O)CN
product: C#CC(=C)CN.O
reaction energy: 15.1 ± 0.5 kcal/mol

reactant: C#CC(C)(O)CN
product: CC(=C=CO)CN
reaction energy: 1.6 ± 0.5 kcal/mol

reactant: C#CC(C)(O)CN
product: C=C1OC1(C)CN
reaction energy: 5.3 ± 0.5 kcal/mol

reactant: C#CC(C)(O)CN
product: C#C.CC(=O)CN
reaction energy: 14.8 ± 0.5 kcal/mol

reactant: C#CC(C)(O)CN
product: CC1(O)C=CNC1
reaction energy: -26.9 ± 0.5 kcal/mol


reactant: C=CO[C@@H](C)[C@H](O)SC
product: C=CC(O)SC.CC=O
reaction energy: 7.9 ± 0.6 kcal/mol

reactant: C=CO[C@@H](C)[C@H](O)SC
product: C=COC(C)C=O.CS
reaction energy: 14.4 ± 0.6 kcal/mol

reactant: C=CO[C@@H](C)[C@H](O)SC
product: C/C=C(\O)SC.CC=O
reaction energy: 3.3 ± 0.6 kcal/mol

reactant: C=CO[C@@H](C)[C@H](O)SC
product: CS[C@H]1O[C@@H](C)O[C@H]1C
reaction energy: -16.6 ± 0.6 kcal/mol

reactant: C=CO[C@@H](C)[C@H](O)SC
product: C=CC(O)SC.C=CO
reaction energy: 17.1 ± 0.6 kcal/mol

reactant: C=CO[C@@H](C)[C@H](O)SC
product: CS[C@H]1OCCO[C@H]1C
reaction energy: -9.3 ± 0.6 kcal/mol

reactant: C=CO[C@@H](C)[C@H](O)SC
product: C#C.CS[C@@H](O)[C@H](C)O
reaction energy: 30.3 ± 0.6 kcal/mol


reactant: C=C/C=C1\CS1.NC/C(O)=C/Cl
product: NC[C@@]1(O)[C@H](Cl)CC=C[C@]12CS2
reaction energy: -52.0 ± 0.9 kcal/mol

reactant: C=C/C=C1\CS1.NC/C(O)=C/Cl
product: C[C@@H](/C=C1\CS1)[C@H](Cl)C(=O)CN
reaction energy: -29.2 ± 0.8 kcal/mol

reactant: C=C/C=C1\CS1.NC/C(O)=C/Cl
product: C=CCC1(O/C(=C\Cl)CN)CS1
reaction energy: -12.9 ± 0.8 kcal/mol